Calculated reactions (gas phase, electronic energies; relative to separate molecules)

**CC1CO/C1=C(Cl)/N=C\Cl**
  C=CC.O=C=C(Cl)/N=C\Cl   barrier 2.29 ± 0.03 eV

---

**COC(F)C(=N)O**
  COC(F)C(N)=O   barrier 1.58 ± 0.02 eV
  COC(F)C#N.O   barrier 3.06 ± 0.02 eV
  C=O.N/C(O)=C/F   barrier 3.08 ± 0.02 eV
  CO/C(F)=C(\N)O   barrier 3.40 ± 0.02 eV
  CF.N=C(O)C=O   barrier 3.63 ± 0.02 eV

---

**CC(=O)CC#N.CC(O)(S)Cl**
  CC(=O)CC(=N)SC(C)(O)Cl   barrier 2.01 ± 0.03 eV
  CC(=O)CC(=N)OC(C)(S)Cl   barrier 2.31 ± 0.03 eV

---

**C[C@@H]1N[C@H]2O[C@@H]12**
  C/C=[NH+]/C=C/[O-]   barrier 1.15 ± 0.02 eV
  C[C@@H]1N[C@@H]1C=O   barrier 1.91 ± 0.02 eV
  C/C=C/OC=N   barrier 2.21 ± 0.02 eV
  C[C@@H]1N=C[C@H]1O   barrier 2.54 ± 0.02 eV
  CC1=[NH+][CH-]C1O   barrier 2.67 ± 0.02 eV
  CC1CC(=O)N1   barrier 2.77 ± 0.09 eV
  CC(=N)CC=O   barrier 2.85 ± 0.02 eV

---

**Cc1ccc(C(O)O)s1**
  Cc1ccc(C=O)s1.O   barrier 1.94 ± 0.03 eV
  Cc1cccs1.O=CO   barrier 3.16 ± 0.03 eV
  CC1=CC=C(O)C(O)S1   barrier 4.07 ± 0.03 eV
  C=C1C=CC(C(O)O)S1   barrier 4.17 ± 0.03 eV
  CC=C=CC(=S)C(O)O   barrier 4.38 ± 0.03 eV

---

**O=C=C([C@H](F)Br)[C@@H](F)S**
  O=C(Br)/C(=C/F)C(F)S   barrier 1.14 ± 0.03 eV
  O=C(F)/C(=C/S)C(F)Br   barrier 1.29 ± 0.03 eV
  O=C(S)/C(=C/F)C(F)Br   barrier 1.41 ± 0.03 eV
  F.O=C=C(C=S)C(F)Br   barrier 1.73 ± 0.03 eV
  O=C1S[C@H](F)[C@@H]1[C@H](F)Br   barrier 2.05 ± 0.03 eV
  O=C1S[C@H](F)[C@H]1[C@H](F)Br   barrier 2.14 ± 0.03 eV
  O=C/C(=C(\F)S)C(F)Br   barrier 2.61 ± 0.03 eV
  FC=S.OC#CC(F)Br   barrier 2.64 ± 0.03 eV

---

**C/C=C\C1=CN1.O=C1OC12CC2**
  C/C=C\C1=C[NH+]1C1(C(=O)[O-])CC1   barrier 0.72 ± 0.04 eV
  C/C=C\[C@@]12N[C@@H]1[C@@]1(OC13CC3)O2   barrier 0.88 ± 0.04 eV

---

**[O-]c1cccc(-c2ccc(C(F)(F)F)cc2)c1**
  Oc1[c-]c(-c2ccc(C(F)(F)F)cc2)ccc1   barrier 2.34 ± 0.05 eV
  Oc1[c-]ccc(-c2ccc(C(F)(F)F)cc2)c1   barrier 2.45 ± 0.05 eV